Computed reactions and their energies (electronic energies, gas phase; reactants and products apart; closed-shell steps only; ±0.4 kcal/mol)

reactant: CS.FC1CO1
product: C=S.CC(O)F
reaction energy: -16.9 kcal/mol


reactant: CS.NC(=O)C1CO1
product: CS[C@](N)(O)[C@@H]1CO1
reaction energy: +2.7 kcal/mol


reactant: CS.OCC1CO1
product: CSCC(O)CO
reaction energy: -38.2 kcal/mol


reactant: CO.ClC1CO1
product: COCC(O)Cl
reaction energy: -33.2 kcal/mol

reactant: CO.ClC1CO1
product: COC1CO1.Cl
reaction energy: -4.2 kcal/mol

reactant: CO.ClC1CO1
product: COC(Cl)CO
reaction energy: -34.9 kcal/mol